Calculated reaction energies (gas phase, electronic energies; ±3 kJ/mol)

CS[C:2]1=CC(BN)=[S+][BH2-:1]1>>CS[CH:2]1C=C(BN)S[BH:1]1
broken B1–H3; formed C2–H3
energy change -44 kJ/mol

CSC1=CC(BN)=[S+:2][BH2-:1]1>>CSC1=C/C(=[BH-]/N)[SH+:2][BH:1]1
broken B1–H3; formed S2–H3
energy change +93 kJ/mol

NBC1=[S+:2][BH2-][C:1](S[CH3:3])=C1>>NBC1=C[C:1]2([BH2-][SH+:2]1)S[CH2:3]2
broken C3–H4; formed C1–C3, S2–H4
energy change +93 kJ/mol

NBC1=[S+][BH2-]C([S:2][CH3:3])=[CH:1]1>>NBC1=[S+][BH2-]C(=[S:2])[CH:1]1[CH3:3]
broken S2–C3; formed C1–C3
energy change +85 kJ/mol

C[S:5][C:2]1=CC([BH:4]N)=[S+:3][BH2-:1]1>>C[S+:5]1[BH2-:1][CH:2]1/C=C1\[S:3][B:4]1N
broken B1–S3, B4–H6; formed B1–S5, C2–H6, S3–B4
energy change +95 kJ/mol

CSC1=[CH:1]C([BH:2]N)=[S+][BH2-]1>>C/[S+]=C1\[BH2-]S/C(=[B:2]\N)[CH2:1]1
broken B2–H3; formed C1–H3
energy change +225 kJ/mol